Easiest reactions found, calculated (gas phase, electronic energies; reactants and products apart; closed-shell steps only; from a machine-learned potential)

C=C/C=C\C1CCC1.N
- NCC/C=C\C1CCC1: barrier 236 ± 3 kJ/mol, ΔE -42 ± 3 kJ/mol
- CC(N)/C=C\C1CCC1: barrier 256 ± 3 kJ/mol, ΔE -48 ± 3 kJ/mol
- C=CC(N)CC1CCC1: barrier 266 ± 3 kJ/mol, ΔE -45 ± 3 kJ/mol
- C/C=C/C(N)C1CCC1: barrier 275 ± 3 kJ/mol, ΔE -55 ± 3 kJ/mol

---

CCC1(C)OCCC(=C=O)O1
- C=C(CC)OCCC(=O)C=O: barrier 208 ± 2 kJ/mol, ΔE -16 ± 2 kJ/mol
- C/C=C(\C)OCCC(=O)C=O: barrier 209 ± 2 kJ/mol, ΔE -9 ± 2 kJ/mol
- C[C@]12CC[C@](C=O)(CCO1)O2: barrier 256 ± 2 kJ/mol, ΔE -117 ± 2 kJ/mol
- CCC(C)=O.O=C1CCC1=O: barrier 273 ± 2 kJ/mol, ΔE -3 ± 2 kJ/mol
- C=C(CC)OC(=C=O)CCO: barrier 288 ± 2 kJ/mol, ΔE 67 ± 2 kJ/mol
- C/C=C(\C)OC(=C=O)CCO: barrier 289 ± 2 kJ/mol, ΔE 67 ± 2 kJ/mol
- CCC(C)(O)OCC=C=C=O: barrier 354 ± 3 kJ/mol, ΔE 59 ± 2 kJ/mol

---

C=C/C=C/OC.N
- C/C=C\C(N)OC: barrier 174 ± 2 kJ/mol, ΔE -52 ± 2 kJ/mol
- CO/C=C/C(C)N: barrier 255 ± 2 kJ/mol, ΔE -52 ± 2 kJ/mol
- CO/C=C/CCN: barrier 256 ± 2 kJ/mol, ΔE -36 ± 2 kJ/mol
- C=CC(N)COC: barrier 273 ± 2 kJ/mol, ΔE -34 ± 2 kJ/mol
- C/C=C/C(N)OC: barrier 277 ± 2 kJ/mol, ΔE -61 ± 2 kJ/mol
- COC/C=C/CN: barrier 299 ± 2 kJ/mol, ΔE -24 ± 2 kJ/mol

---

C=C/C=C\O.Oc1ccccc1
- C=C[C@H](C=O)[C@]1(O)C=CC=CC1: barrier 176 ± 2 kJ/mol, ΔE 29 ± 2 kJ/mol

---

C[C@]1(CF)O[C@@]1(O)CO
- CC(O)(CF)C(=O)CO: barrier 167 ± 3 kJ/mol, ΔE -80 ± 3 kJ/mol
- CC(O)(CF)/C(O)=C/O: barrier 219 ± 3 kJ/mol, ΔE -50 ± 3 kJ/mol
- C=C(CF)C(O)(O)CO: barrier 247 ± 3 kJ/mol, ΔE -49 ± 3 kJ/mol
- C/C(=C/F)C(O)(O)CO: barrier 267 ± 3 kJ/mol, ΔE -42 ± 3 kJ/mol
- CC1(CF)O/C1=C/O.O: barrier 345 ± 3 kJ/mol, ΔE 127 ± 3 kJ/mol

---

CCC=C=C(C)/C(C)=N\CCl
- CC\C=C/C(C)=C(C)\N=C/Cl: barrier 111 ± 3 kJ/mol, ΔE -59 ± 3 kJ/mol
- C=N/C(C)=C(C)\C(Cl)=C\CC: barrier 130 ± 3 kJ/mol, ΔE -45 ± 3 kJ/mol
- CC(=N/CCl)/C(C)=C/C1CC1: barrier 240 ± 9 kJ/mol, ΔE -15 ± 3 kJ/mol